Lowest calculated barriers found (electronic energies, gas phase; products apart; closed-shell steps only; machine-learned potential)

From CN1C=C(O)C1F
1. C/N=C/C(O)=C/F; ΔE -23.3 ± 0.5 kcal/mol, Ea = 26.3 ± 0.5 kcal/mol
2. C/N=C/C(O)=C\F; ΔE -22.0 ± 0.5 kcal/mol, Ea = 34.8 ± 0.5 kcal/mol
3. CN1[C@H](F)[C@H]2O[C@H]21; ΔE 7.1 ± 0.5 kcal/mol, Ea = 61.1 ± 0.5 kcal/mol
4. CN1[C@H]2O[C@H]2[C@H]1F; ΔE 8.8 ± 0.5 kcal/mol, Ea = 68.8 ± 0.5 kcal/mol

* * *

From C=NSN=C=NC(=C)C
1. C=NS/N=C1/CC(C)=N1; ΔE 2.3 ± 0.7 kcal/mol, Ea = 43.3 ± 0.6 kcal/mol

* * *

From C/C=C(/C)N(CC)C(C)O
1. C/C=C(/C)NCC.CC=O; ΔE 9.6 ± 0.7 kcal/mol, Ea = 40.7 ± 0.7 kcal/mol

* * *

From O=C1CC=CNC1O
1. N=CCCC(=O)C=O; ΔE 9.6 ± 0.6 kcal/mol, Ea = 40.1 ± 0.6 kcal/mol
2. N/C=C\CC(=O)C=O; ΔE 10.7 ± 0.6 kcal/mol, Ea = 46.1 ± 0.6 kcal/mol
3. N=C[C@H]1CC(=O)[C@@H]1O; ΔE 19.9 ± 0.6 kcal/mol, Ea = 55.5 ± 2.1 kcal/mol
4. O.O=C1C=NC=CC1; ΔE 14.1 ± 0.6 kcal/mol, Ea = 58.4 ± 0.6 kcal/mol
5. O[C@H]1N2C=CC[C@]12O; ΔE 26.2 ± 0.6 kcal/mol, Ea = 71.8 ± 0.6 kcal/mol
6. O=C1C[C@H]2CN[C@@H]1O2; ΔE 5.0 ± 0.6 kcal/mol, Ea = 74.3 ± 0.6 kcal/mol

* * *

From CCC(C=S)N=C=N
1. CC/C=C/SNC#N; ΔE 4.9 ± 0.6 kcal/mol, Ea = 27.4 ± 0.6 kcal/mol
2. CCC1=NC(=N)SC1; ΔE -27.5 ± 0.6 kcal/mol, Ea = 30.4 ± 0.6 kcal/mol
3. CC/C=C\SNC#N; ΔE 6.1 ± 0.6 kcal/mol, Ea = 32.7 ± 0.6 kcal/mol
4. CCc1csc(=N)[nH]1; ΔE -28.9 ± 0.6 kcal/mol, Ea = 43.8 ± 0.6 kcal/mol
5. C/C=C/C=S.N#CN; ΔE 7.9 ± 0.6 kcal/mol, Ea = 47.4 ± 0.6 kcal/mol
6. CCC=C=S.N#CN; ΔE 14.7 ± 0.6 kcal/mol, Ea = 57.8 ± 0.6 kcal/mol
7. CC/C(=C\S)N=C=N; ΔE -3.8 ± 0.6 kcal/mol, Ea = 59.2 ± 0.6 kcal/mol
8. C=C.N=C/N=C/C=S; ΔE 30.2 ± 0.6 kcal/mol, Ea = 63.3 ± 0.6 kcal/mol
9. CCc1csc(N)n1; ΔE -37.6 ± 0.6 kcal/mol, Ea = 67.2 ± 0.6 kcal/mol

* * *

From COC1ON=C(C)C1=S
1. C=O.Cc1nocc1S; ΔE 2.5 ± 0.6 kcal/mol, Ea = 36.1 ± 0.6 kcal/mol
2. COC1S/C1=C(\C)N=O; ΔE 34.3 ± 0.6 kcal/mol, Ea = 41.5 ± 0.6 kcal/mol
3. COC(=O)C(=S)C(C)=N; ΔE -35.8 ± 0.6 kcal/mol, Ea = 57.0 ± 2.1 kcal/mol
4. C=[O+]C1ONC(C)=C1[S-]; ΔE 53.6 ± 2.1 kcal/mol, Ea = 58.1 ± 2.1 kcal/mol
5. C=C1NOC(OC)C1=S; ΔE 17.2 ± 0.6 kcal/mol, Ea = 79.2 ± 0.7 kcal/mol
6. CC(C)(N=O)C(=S)C=O; ΔE 16.6 ± 0.6 kcal/mol, Ea = 88.0 ± 0.7 kcal/mol

* * *

From C/C(C=N)=C(\N)CO
1. CC(=C/N)/C(N)=C\O; ΔE 3.5 ± 0.6 kcal/mol, Ea = 31.5 ± 0.6 kcal/mol
2. CC(C=N)C(=N)CO; ΔE 3.5 ± 0.6 kcal/mol, Ea = 62.1 ± 0.6 kcal/mol
3. C[C@]1(C=N)N[C@@H]1CO; ΔE 18.0 ± 0.6 kcal/mol, Ea = 77.5 ± 0.6 kcal/mol
4. C=C(N)C(C)=C=N.O; ΔE 21.1 ± 0.6 kcal/mol, Ea = 88.3 ± 2.1 kcal/mol
5. C/C(C=N)=C\N.C=O; ΔE 21.1 ± 0.6 kcal/mol, Ea = 106.9 ± 0.6 kcal/mol

* * *

From CCOCC(CC)OC
1. C=C.CCC(CO)OC; ΔE 17.3 ± 0.4 kcal/mol, Ea = 71.1 ± 0.4 kcal/mol
2. CC/C=C/OCC.CO; ΔE 14.1 ± 0.4 kcal/mol, Ea = 75.4 ± 0.4 kcal/mol
3. C/C=C/OC.CCOC; ΔE 22.7 ± 0.4 kcal/mol, Ea = 85.2 ± 2.0 kcal/mol
4. CC.CCC(C=O)OC; ΔE 4.4 ± 0.4 kcal/mol, Ea = 91.8 ± 0.4 kcal/mol